Addition, calculated barrier and reaction energy (gas phase, no zero-point energy; relative to separate molecules; closed-shell steps only; machine-learned potential)

(barrier, reaction energy; kcal/mol)
- BrC1C[SiH2]S1.FC(=S)C1=CN1 → FC(=S)[C@]1([Si@@H]2C[C@@H](Br)S2)CN1: 13.9 ± 0.8, -75.0 ± 0.8
- C/C=N\C1=CC1.N=C=C=CF → C/C=N\[C@H]1C[C@@H]1C(=N)C#CF: 18.9 ± 0.8, -43.6 ± 0.8
- COCC(=S)Cl.O=N/C(Cl)=C/O → CO/C=C(\Cl)SN(O)/C(Cl)=C/O: 23.6 ± 0.8, -7.5 ± 0.8
- ClC1=CSCS1.NC1=CNOC1 → N=C1CON[C@H]1[C@H]1SCS[C@@H]1Cl: 27.6 ± 0.8, -28.6 ± 0.8
- O=c1onc(O)s1.S=NC1C=C1S → O=C1ON[C@](O)([C@@H]2C(=S)[C@H]2N=S)S1: 30.5 ± 2.2, -14.4 ± 2.2
- C#CC=S.OC1(CCl)C=C1 → SC=C=COC1(CCl)C=C1: 32.5 ± 0.7, -16.5 ± 0.7
- CSCC(N)N.O=CCl → CSC[C@H](N)N[C@H](O)Cl: 33.4 ± 0.7, -10.6 ± 0.7
- C#C/C=C/CC.CC1=C2SNC2=CO1 → C#C[C@H](/C=C/C)[C@]12COC(C)=C1SN2: 42.0 ± 1.0, -15.3 ± 1.0
- C=CNCO.CCC(C)C#N → CCC(C)=C=NCCNCO: 52.7 ± 0.8, 12.7 ± 0.8
- C#CC#CPC.O=NPSCO → C=C=C=C(OCSPN=O)PC: 55.2 ± 2.2, -16.2 ± 2.2